Hydrogen transfer between molecules, calculated barrier and reaction energy (gas phase, no zero-point energy; relative to the pair in contact; products in contact; ±3 kJ/mol)

(barrier, reaction energy; kJ/mol)
C=[N+]([O-])[O-].N#CCCS | C[N+](=O)[O-].N#C[CH-]CS | 111 | +72
C=[N+]([O-])[O-].CS(=O)CC(=O)Cl | C=[N+]([O-])O.CS(=O)/C=C(\[O-])Cl | 40 | +26
C=[N+]([O-])[O-].N#CCCS | C=[N+]([O-])O.N#CCC[S-] | 13 | +2
C=CCC#N.C=[N+]([O-])[O-] | C=C[CH-]C#N.C=[N+]([O-])O | 41 | +36